[R]C1CO1 with ozone (addition): calculated barriers against R (electronic energies, gas phase; relative to separate molecules; lowest routes found)

R = aminomethyl: NCC1CO1.O=[O+][O-] → NCC1(OOO)CO1

| R | barrier (eV) | reaction energy (eV) |
|---|---|---|
| 4-methylphenyl | 0.94 ± 0.09 | -2.18 ± 0.02 |
| amino | 0.97 ± 0.09 | -2.19 ± 0.02 |
| benzyl | 1.03 ± 0.09 | -2.16 ± 0.02 |
| aminomethyl | 1.05 ± 0.09 | -2.34 ± 0.02 |
| ethynyl | 1.09 ± 0.09 | -2.05 ± 0.02 |